Calculated barriers (electronic energies, gas phase; relative to separate molecules; ±1 kcal/mol)

Reactions of C=COC.NC(=O)C1=CC(=O)NC1=O

| product | barrier (kcal/mol) | kind |
|---|---|---|
| CO[C@H]1COC(N)=C2C(=O)NC(=O)[C@H]21 | 28.7 | [4+2] cycloaddition |
| CO[C@H]1C[C@@H]2C(=O)NC(=C2C(N)=O)O1 | 50.0 | [4+2] cycloaddition |